Easiest reactions found, calculated (gas phase, no zero-point energy; products apart; machine-learned potential, ±0.4 kcal/mol)

C=COC1=CC=C(C)C1
1. C=COC1C=CC(C)=C1; Ea = 35.4 kcal/mol, energy change 4.8 kcal/mol  ([1,5] hydrogen shift)
2. C#C.CC1=CCC(=O)C1; Ea = 60.0 kcal/mol, energy change 20.7 kcal/mol  (loss of acetylene)
3. C[C@@]12C=C[C@]3(C1)O[C@H]3C2; Ea = 61.9 kcal/mol, energy change 44.8 kcal/mol
4. C[C@@H]1C=C[C@@]2(C=CO2)C1; Ea = 71.2 kcal/mol, energy change 10.2 kcal/mol